Calculated start, saddle point and product (gas phase, no zero-point energy; from a machine-learned potential, ±3 kJ/mol)

CO[N+]#CN(C)[BH2-]/C=C(/C)CCl → CO/N=C/N(C)B/C=C(/C)CCl ([1,3] hydrogen shift)

26
reactant, positions in Å
B -0.50 1.88 -0.63
C 0.92 1.28 -0.24
C 1.65 0.39 -0.93
C 2.95 -0.18 -0.44
C 1.21 -0.11 -2.27
Cl 0.43 -1.74 -2.11
H -0.79 2.90 -0.06
H -0.76 1.93 -1.81
H 1.35 1.57 0.72
H 3.20 0.21 0.54
H 2.89 -1.27 -0.38
H 3.77 0.05 -1.13
H 2.04 -0.25 -2.95
H 0.46 0.53 -2.72
C -3.05 1.14 -0.39
N -1.65 0.83 -0.07
C -1.37 -0.17 0.61
N -1.03 -1.22 1.13
O -0.89 -1.23 2.52
C -0.32 -2.49 2.88
H -3.15 1.09 -1.47
H -3.25 2.15 -0.07
H -3.73 0.44 0.09
H -0.22 -2.45 3.96
H 0.65 -2.62 2.41
H -0.99 -3.30 2.59

26
transition state, 94 kJ/mol above the reactant
B -0.42 1.46 -0.08
C 1.08 0.97 -0.14
C 1.70 0.05 -0.90
C 3.10 -0.41 -0.63
C 1.04 -0.60 -2.07
Cl 0.56 -2.30 -1.69
H -0.78 1.47 1.12
H -0.80 2.51 -0.51
H 1.69 1.39 0.65
H 3.52 0.10 0.23
H 3.12 -1.48 -0.45
H 3.75 -0.22 -1.49
H 1.72 -0.68 -2.92
H 0.13 -0.10 -2.37
C -2.74 0.87 -1.46
N -1.54 0.37 -0.77
C -1.59 -0.02 0.43
N -1.66 -0.81 1.38
O -1.34 -0.31 2.65
C -0.56 -1.30 3.31
H -2.42 1.26 -2.42
H -3.22 1.67 -0.89
H -3.43 0.05 -1.61
H -0.37 -0.89 4.29
H 0.38 -1.45 2.77
H -1.10 -2.23 3.37

26
product, -222 kJ/mol relative to the reactant
B -0.11 1.71 -0.98
C 1.34 1.67 -0.41
C 2.24 0.67 -0.45
C 3.64 0.80 0.06
C 1.90 -0.65 -1.09
Cl 1.99 -2.00 0.09
H -0.03 -0.09 0.97
H -0.40 2.53 -1.80
H 1.72 2.61 -0.02
H 3.81 1.78 0.48
H 3.84 0.05 0.82
H 4.36 0.63 -0.75
H 2.62 -0.90 -1.87
H 0.90 -0.66 -1.50
C -2.47 0.89 -1.18
N -1.14 0.85 -0.57
C -0.99 -0.07 0.46
N -1.95 -0.84 0.77
O -1.57 -1.66 1.85
C -2.66 -2.50 2.17
H -2.47 1.65 -1.95
H -3.22 1.12 -0.43
H -2.72 -0.08 -1.61
H -2.31 -3.14 2.97
H -2.95 -3.10 1.31
H -3.51 -1.91 2.51

Bond lengths, start to saddle to product (Å; atoms in order): B1-H7 1.21, 1.25, 2.65; H7-C17 3.20, 1.84, 1.08


C=[N+]([O-])[O-].ClCc1ccco1 → C=[N+]([O-])OCc1ccco1.[Cl-] (substitution at carbon)

18
reactant, positions in Å
C -0.18 1.93 -0.18
Cl 0.38 3.33 -1.21
C 0.87 0.90 -0.08
C 0.90 -0.38 -0.53
C 2.16 -0.92 -0.09
C 2.78 0.08 0.58
O 2.01 1.20 0.60
H -0.42 2.36 0.79
H -1.07 1.50 -0.63
H 0.09 -0.86 -1.06
H 2.53 -1.91 -0.24
H 3.73 0.15 1.08
C -2.31 -2.05 0.31
N -2.25 -0.75 0.07
O -2.15 -0.33 -1.15
O -2.27 0.11 1.02
H -2.30 -2.71 -0.53
H -2.39 -2.35 1.34

18
transition state, 61 kJ/mol above the reactant
C -0.49 1.63 -0.15
Cl 0.64 3.32 -1.33
C 0.59 0.68 -0.15
C 0.84 -0.42 -0.91
C 2.05 -0.99 -0.40
C 2.43 -0.20 0.63
O 1.55 0.82 0.81
H -0.58 2.35 0.63
H -1.21 1.59 -0.95
H 0.22 -0.76 -1.72
H 2.56 -1.86 -0.76
H 3.26 -0.22 1.30
C -1.86 -1.75 0.80
N -2.04 -0.58 0.24
O -2.46 -0.42 -0.94
O -1.73 0.50 0.95
H -2.16 -2.61 0.24
H -1.46 -1.77 1.80

18
product, -17 kJ/mol relative to the reactant
C -0.60 1.24 -0.28
Cl 0.63 4.37 -0.09
C 0.55 0.32 -0.38
C 0.93 -0.59 -1.31
C 2.14 -1.18 -0.84
C 2.40 -0.59 0.35
O 1.45 0.32 0.65
H -0.30 2.26 0.01
H -1.12 1.27 -1.23
H 0.39 -0.80 -2.22
H 2.74 -1.94 -1.32
H 3.19 -0.70 1.07
C -2.07 -1.26 1.47
N -2.06 -0.45 0.45
O -2.50 -0.64 -0.69
O -1.52 0.81 0.76
H -2.55 -2.21 1.33
H -1.60 -0.92 2.37

Bond lengths, start to saddle to product (Å; atoms in order): C1-Cl2 1.82, 2.35, 3.37; C1-O16 3.02, 2.01, 1.45


COC(S)CCl → CO.S=CCCl (loss of methanol)

13
reactant, positions in Å
C 1.65 0.09 -0.33
O 0.44 -0.06 -1.05
C -0.70 -0.29 -0.29
S -0.73 -1.95 0.52
C -0.93 0.71 0.83
Cl -0.95 2.37 0.20
H 1.79 -0.74 0.38
H 1.67 1.04 0.21
H 2.45 0.07 -1.06
H -1.53 -0.25 -0.99
H -0.81 -2.62 -0.63
H -0.16 0.65 1.59
H -1.90 0.52 1.29

13
transition state, 159 kJ/mol above the reactant
C 1.55 -0.04 -0.38
O 0.32 -0.48 -1.01
C -0.97 -0.36 -0.18
S -1.07 -2.07 0.33
C -0.90 0.64 0.93
Cl -0.77 2.32 0.33
H 1.68 -0.57 0.57
H 1.51 1.03 -0.25
H 2.35 -0.31 -1.07
H -1.70 -0.06 -0.93
H 0.17 -1.60 -0.78
H -0.07 0.45 1.60
H -1.82 0.57 1.49

13
product, +54 kJ/mol relative to the reactant
C 1.90 0.55 -0.99
O 1.17 -0.61 -0.59
C -1.85 -0.79 0.35
S -2.93 -1.94 0.72
C -1.21 0.09 1.37
Cl -1.27 1.79 0.83
H 2.88 0.59 -0.51
H 1.32 1.41 -0.66
H 2.02 0.59 -2.07
H -1.52 -0.63 -0.67
H 1.65 -1.38 -0.89
H -0.15 -0.17 1.45
H -1.71 0.02 2.33

Bond lengths, start to saddle to product (Å; atoms in order): O2-C3 1.39, 1.54, 3.17; S4-H11 1.34, 1.73, 4.88; O2-H11 2.88, 1.16, 0.96